CC(C)C1CN1 with 10 partners: lowest computed barriers found (gas phase, electronic energies; reactants and products apart; closed-shell steps only; machine-learned potential)

| partner | products | barrier (kcal/mol) | reaction energy (kcal/mol) |
|---|---|---|---|
| formic acid | CC(C)C1CN1C(O)O | 33.7 ± 0.6 | -2.7 ± 0.6 |
| hydrogen chloride | CNC(Cl)C(C)C | 43.1 ± 0.5 | -27.7 ± 0.5 |
| silane | CC(C)C1CN1[SiH3].[H][H] | 44.0 ± 0.5 | -6.5 ± 0.5 |
| hydrogen cyanide | CC(C)C1CN1C=N | 50.6 ± 0.6 | -8.5 ± 0.6 |
| dimethylamine | CC(C)C(N)CN(C)C | 56.8 ± 0.6 | -30.3 ± 0.6 |
| hydrogen sulfide | CNC(S)C(C)C | 61.0 ± 0.5 | -25.7 ± 0.5 |
| hydrazine | CC(C)C(CN)NN | 63.3 ± 0.6 | -29.0 ± 0.6 |
| ammonia | CC(C)C(N)CN | 63.8 ± 0.5 | -24.5 ± 0.5 |
| phosphine | CC(C)C(C)NP | 66.7 ± 2.1 | -37.4 ± 0.5 |
| methyl vinyl ether | COCCN1CC1C(C)C | 92.1 ± 0.8 | -15.9 ± 0.7 |